Computed reactions, easiest found (electronic energies, gas phase; reactants and products apart; closed-shell steps only)

Reactions of CC(Cl)/C(=C/N)NSNO
→ CC(Cl)/C(=C/N)N[SH+]N[O-]: ΔE = +44.0 ± 0.7 kcal/mol, barrier 54.6 ± 0.7 kcal/mol
→ C[C@@H](Cl)C(=N)[C@@H](N)O.N=S: ΔE = -4.3 ± 2.1 kcal/mol, barrier 59.4 ± 0.7 kcal/mol

* * *

Reactions of CC/C(=N\CN)OC
→ C=N/C(=C/C)OC.N: ΔE = +28.4 ± 0.6 kcal/mol, barrier 48.7 ± 0.6 kcal/mol
→ CCC(=O)N(C)CN: ΔE = -17.3 ± 0.6 kcal/mol, barrier 56.2 ± 0.6 kcal/mol
→ C=N.CCC(=N)OC: ΔE = +16.8 ± 0.6 kcal/mol, barrier 67.1 ± 0.6 kcal/mol
→ CC=C=NCN.CO: ΔE = +35.8 ± 0.6 kcal/mol, barrier 82.9 ± 0.6 kcal/mol
→ C.C=C(/N=C/N)OC: ΔE = +13.9 ± 0.6 kcal/mol, barrier 84.8 ± 0.6 kcal/mol
→ C=O.CC[C]NCN: ΔE = +57.3 ± 0.6 kcal/mol, barrier 85.2 ± 0.6 kcal/mol
→ C/C=C(/NCN)OC: ΔE = +13.7 ± 0.6 kcal/mol, barrier 89.5 ± 0.6 kcal/mol

* * *

Reactions of C/N=C(/CS(C)(=O)=O)OC
→ CN/C(=C\S(C)(=O)=O)OC: ΔE = +0.1 ± 0.7 kcal/mol, barrier 51.1 ± 0.7 kcal/mol
→ C/N=C(/C=S(C)(=O)O)OC: ΔE = +44.4 ± 0.7 kcal/mol, barrier 62.3 ± 0.7 kcal/mol
→ C.C=NC(=O)CS(C)(=O)=O: ΔE = +1.4 ± 0.7 kcal/mol, barrier 67.8 ± 0.7 kcal/mol
→ C=S(=O)(O)C/C(=N/C)OC: ΔE = +42.5 ± 0.7 kcal/mol, barrier 69.4 ± 0.7 kcal/mol
→ C/N=C1/CS(C)(=O)(O)CO1: ΔE = +46.8 ± 0.7 kcal/mol, barrier 78.4 ± 0.7 kcal/mol

* * *

Reactions of CC#CC#CN
→ CC#CC=C=N: ΔE = -8.0 ± 0.4 kcal/mol, barrier 71.9 ± 0.4 kcal/mol
→ C=CC#C[C]N: ΔE = +18.1 ± 0.4 kcal/mol, barrier 75.1 ± 0.4 kcal/mol
→ CC=C=C=C=N: ΔE = -0.3 ± 0.4 kcal/mol, barrier 75.3 ± 0.4 kcal/mol
→ C=C=C=C=CN: ΔE = +7.3 ± 0.5 kcal/mol, barrier 80.3 ± 0.4 kcal/mol

* * *

Reactions of Cc1nn(Cl)[nH]so1.O=C(Cl)CC12N=S1O2
→ Cc1nn(Cl)[nH]so1.O/C(Cl)=C\C12N=S1O2: ΔE = +7.1 ± 1.1 kcal/mol, barrier 33.8 ± 1.1 kcal/mol
→ CC1(N2[S+]3OC23/C=C(\[O-])Cl)NN(Cl)NSO1: ΔE = +3.8 ± 1.2 kcal/mol, barrier 36.5 ± 1.1 kcal/mol

* * *

Reactions of C=C(C#C[SiH3])NC
→ CNC(C)=C=C=[SiH2]: ΔE = +22.3 ± 0.5 kcal/mol, barrier 56.7 ± 0.5 kcal/mol
→ C/N=C(/C)C#C[SiH3]: ΔE = -4.2 ± 0.5 kcal/mol, barrier 61.8 ± 0.5 kcal/mol
→ C=C=C=C[SiH3].C=N: ΔE = +37.9 ± 0.5 kcal/mol, barrier 62.1 ± 0.5 kcal/mol

* * *

Reactions of COC/N=C(/C)OC
→ C=NC(C)OC.C=O: ΔE = +20.8 ± 0.6 kcal/mol, barrier 54.9 ± 0.6 kcal/mol
→ C.CO/C=N/C(C)=O: ΔE = -15.8 ± 0.6 kcal/mol, barrier 65.7 ± 0.6 kcal/mol
→ C.CO/C=N\C(C)=O: ΔE = -10.2 ± 0.6 kcal/mol, barrier 69.6 ± 0.6 kcal/mol
→ C=NC(C)=O.COC: ΔE = +8.8 ± 0.6 kcal/mol, barrier 81.4 ± 0.6 kcal/mol

* * *

Reactions of CC(/N=C\N)/C(N)=C/Cl
→ C[C@@H]1N(C=N)[C@@]1(N)CCl: ΔE = +16.5 ± 0.6 kcal/mol, barrier 35.1 ± 0.6 kcal/mol
→ C/C=N\C=N.N/C=C\Cl: ΔE = +30.7 ± 0.6 kcal/mol, barrier 62.6 ± 0.6 kcal/mol
→ C.N=C/N=C\C(N)=C\Cl: ΔE = +23.2 ± 0.6 kcal/mol, barrier 74.8 ± 0.6 kcal/mol